Computed reactant, transition state and product (gas phase, electronic energies; machine-learned potential, ±0.6 kcal/mol)

O[BH2-][O+]1CC1C1CC1 → OBOCCC1CC1

Start (Å)
C -0.01 -0.48 -0.01
O -0.50 0.43 1.01
C -0.51 -1.00 1.26
C 1.42 -0.37 -0.33
C 1.90 -0.97 -1.63
C 1.82 0.52 -1.48
H -0.69 -0.53 -0.86
H 0.20 -1.30 2.02
H -1.51 -1.42 1.32
H 2.09 -0.42 0.52
H 1.17 -1.45 -2.25
H 2.87 -1.44 -1.63
H 2.75 1.07 -1.38
H 1.03 1.04 -1.99
B -2.15 1.11 0.74
O -2.73 1.10 2.01
H -1.82 2.16 0.25
H -2.57 0.25 0.01
H -2.55 1.90 2.49

Saddle point (Å), 35 kcal/mol above the start
C -0.09 -0.73 -0.11
O -0.76 -0.06 1.76
C -0.54 -1.31 1.16
C 1.22 -0.24 -0.30
C 1.80 -0.53 -1.71
C 1.46 0.84 -1.34
H -0.77 -0.71 -0.96
H 0.25 -1.85 1.69
H -1.44 -1.91 1.07
H 1.90 -0.29 0.54
H 1.16 -1.07 -2.39
H 2.83 -0.85 -1.70
H 2.26 1.53 -1.10
H 0.56 1.29 -1.74
B -1.84 0.74 0.96
O -2.26 1.84 1.74
H -1.24 1.08 -0.11
H -2.75 -0.02 0.67
H -1.53 2.43 1.94

Product (Å), -69 kcal/mol from the start
C -0.48 -0.15 -0.74
O -0.80 -0.22 1.65
C -0.85 -1.00 0.45
C 0.91 0.40 -0.66
C 2.05 -0.43 -1.17
C 1.62 0.80 -1.93
H -0.58 -0.76 -1.64
H -0.14 -1.81 0.57
H -1.85 -1.42 0.33
H 1.12 1.01 0.21
H 1.82 -1.39 -1.61
H 2.99 -0.39 -0.64
H 2.27 1.66 -1.90
H 1.09 0.65 -2.86
B -1.93 0.29 2.19
O -1.86 1.04 3.32
H -1.21 0.67 -0.84
H -3.00 0.09 1.71
H -0.95 1.13 3.62

Bond lengths, start to saddle to product (Å; atoms in order): C1-O2 1.46, 2.10, 2.42; B15-H17 1.20, 1.27, 3.14; C1-H17 3.21, 2.15, 1.09


C/C(C=O)=N/SC(C)C → CC#N.CC(C)S.[C-]#[O+]

Start (Å)
C -0.69 -1.70 2.72
C -0.21 -0.45 2.06
C -0.01 0.75 2.93
O -0.22 0.73 4.12
N 0.00 -0.45 0.79
S 0.56 0.91 -0.05
C 0.53 0.18 -1.70
C 1.20 1.18 -2.63
C -0.88 -0.16 -2.15
H -1.68 -1.53 3.16
H -0.03 -1.97 3.54
H -0.74 -2.50 2.00
H 0.33 1.67 2.42
H 1.13 -0.73 -1.64
H 0.64 2.12 -2.65
H 2.22 1.40 -2.32
H 1.23 0.79 -3.64
H -1.37 -0.81 -1.42
H -0.85 -0.67 -3.11
H -1.47 0.75 -2.26

Saddle point (Å), 57 kcal/mol above the start
C -0.70 -2.31 2.68
C -0.15 -1.29 1.74
C -0.29 0.28 2.43
O -0.16 0.52 3.56
N 0.42 -1.26 0.68
S 0.94 1.30 0.13
C 0.56 0.61 -1.51
C 1.25 1.51 -2.52
C -0.93 0.52 -1.77
H -1.72 -2.06 2.95
H -0.10 -2.30 3.59
H -0.66 -3.30 2.23
H -0.11 0.95 1.35
H 1.00 -0.39 -1.54
H 0.83 2.52 -2.48
H 2.32 1.58 -2.33
H 1.11 1.11 -3.52
H -1.41 -0.14 -1.05
H -1.12 0.13 -2.77
H -1.39 1.51 -1.69

Product (Å), -7 kcal/mol from the start
C -1.60 -2.78 2.87
C -1.05 -2.20 1.65
C 0.44 0.03 3.79
O 0.77 1.11 3.79
N -0.61 -1.74 0.69
S 0.98 1.55 0.05
C 0.85 0.90 -1.65
C 1.59 1.86 -2.56
C -0.60 0.72 -2.06
H -2.50 -2.24 3.15
H -0.87 -2.69 3.67
H -1.84 -3.82 2.72
H 0.33 0.55 0.64
H 1.36 -0.07 -1.65
H 1.12 2.85 -2.54
H 2.63 1.97 -2.27
H 1.55 1.49 -3.59
H -1.10 0.02 -1.40
H -0.64 0.33 -3.08
H -1.12 1.67 -2.03

Bond lengths, start to saddle to product (Å; atoms in order): C2-C3 1.49, 1.73, 3.43; C3-H13 1.10, 1.28, 3.20; N5-S6 1.68, 2.67, 3.71; S6-H13 2.59, 1.65, 1.34


CCC(CCl)=C1CCC1 → C=C(CC)C1=CCC1.Cl (loss of hydrogen chloride)

Start (Å)
C -0.26 -2.69 0.61
C 0.35 -1.38 1.12
C -0.35 -0.15 0.62
C -1.78 0.07 1.00
Cl -2.92 -0.67 -0.20
C 0.27 0.77 -0.12
C -0.19 2.04 -0.81
C 1.07 1.93 -1.71
C 1.64 0.86 -0.75
H -0.26 -2.72 -0.48
H -1.29 -2.81 0.95
H 0.32 -3.54 0.98
H 1.40 -1.33 0.82
H 0.34 -1.38 2.21
H -2.04 1.12 1.02
H -2.02 -0.39 1.95
H -0.15 2.91 -0.15
H -1.16 2.01 -1.30
H 1.65 2.83 -1.85
H 0.82 1.51 -2.69
H 2.39 1.27 -0.07
H 2.04 -0.06 -1.20

Saddle point (Å), 43 kcal/mol above the start
C -0.10 -2.49 0.70
C 0.50 -1.29 1.41
C -0.18 -0.00 1.01
C -1.48 0.28 1.34
Cl -2.73 0.09 -1.15
C 0.35 0.81 0.00
C -0.28 1.81 -0.80
C 0.90 1.82 -1.77
C 1.51 0.66 -0.94
H -0.03 -2.38 -0.39
H -1.16 -2.59 0.94
H 0.40 -3.41 0.99
H 1.56 -1.21 1.18
H 0.43 -1.42 2.49
H -1.93 1.23 1.10
H -2.07 -0.41 1.92
H -0.81 2.69 -0.44
H -1.21 1.12 -1.17
H 1.50 2.73 -1.75
H 0.66 1.58 -2.80
H 2.48 0.89 -0.48
H 1.59 -0.31 -1.43

Product (Å), +14 kcal/mol from the start
C -0.28 -2.29 0.55
C 0.36 -1.25 1.47
C -0.18 0.14 1.24
C -0.95 0.76 2.13
Cl -1.90 -0.68 -2.64
C 0.19 0.79 -0.02
C -0.31 1.81 -0.76
C 0.79 1.75 -1.80
C 1.36 0.56 -0.97
H -0.10 -2.06 -0.50
H -1.36 -2.32 0.70
H 0.12 -3.28 0.75
H 1.44 -1.24 1.30
H 0.20 -1.52 2.51
H -1.30 1.77 1.96
H -1.23 0.29 3.06
H -1.18 2.44 -0.64
H -1.38 0.06 -1.72
H 1.43 2.63 -1.84
H 0.47 1.49 -2.81
H 2.34 0.74 -0.53
H 1.37 -0.40 -1.49

Bond lengths, start to saddle to product (Å; atoms in order): C4-Cl5 1.81, 2.80, 5.07; C7-H18 1.09, 1.21, 2.26; Cl5-H18 3.39, 1.83, 1.29